Computed reactions, easiest found (electronic energies, gas phase; reactants and products apart; closed-shell steps only; from a machine-learned potential)

reaction, barrier, reaction energy (kcal/mol)
C[SiH2]OC(C)C(C)C>>C=CC(C)C.C[SiH2]O,65.3 ± 0.6,16.4 ± 0.6
C[SiH2]OC(C)C(C)C>>CC=C(C)C.C[SiH2]O,67.0 ± 0.6,13.3 ± 0.6
C[SiH2]OC(C)C(C)C>>CC(=O)C(C)C.C[SiH3],73.4 ± 0.6,39.8 ± 0.6
C[SiH2]OC(C)C(C)C>>CCC(C)C.C[SiH]=O,84.3 ± 0.6,25.7 ± 0.6
C[SiH2]OC(C)C(C)C>>C=CO[SiH2]C.CCC,116.3 ± 0.6,24.9 ± 0.6
CC(N=O)/C(O)=C/[SiH3]>>C/C=N/O.O=C=C[SiH3],30.1 ± 0.6,-5.3 ± 0.6
CC(N=O)/C(O)=C/[SiH3]>>C/C=N\O.O=C=C[SiH3],31.4 ± 0.6,-5.3 ± 0.6
CC(N=O)/C(O)=C/[SiH3]>>C/C=[NH+]/[O-].O=C=C[SiH3],37.5 ± 2.1,7.2 ± 0.6
CC(N=O)/C(O)=C/[SiH3]>>CC(=[NH+]/[O-])/C(O)=C/[SiH3],45.9 ± 0.6,-16.0 ± 0.6
CC(N=O)/C(O)=C/[SiH3]>>CC(N=O)C(=O)C[SiH3],53.2 ± 0.6,-8.5 ± 0.6
CNC(CNN)OC>>C/N=C/CNN.CO,51.3 ± 0.6,14.9 ± 0.6
CNC(CNN)OC>>CNC(C=N)OC.N,67.5 ± 0.6,-10.3 ± 0.6
CNC(CNN)OC>>CNC.NNCC=O,70.5 ± 0.6,9.6 ± 0.6
BrC1C=CC1.N#CC=C=CN>>N=C(C=C=CN)[C@H]1C=C[C@H]1Br,39.8 ± 0.8,-9.3 ± 0.8
BrC1C=CC1.N#CC=C=CN>>NC=C=C=C=N[C@@H]1C[C@H](Br)C1,41.0 ± 0.8,4.5 ± 0.8
BrC1C=CC1.N#CC=C=CN>>N#CC=C=CN[C@H]1CC[C@@H]1Br,57.8 ± 0.8,-25.3 ± 0.8
CCSCC1CO1>>CCSCCC=O,61.3 ± 2.1,-21.4 ± 0.5
CCSCC1CO1>>CCS/C=C/CO,61.5 ± 0.5,-11.1 ± 0.5
CCSCC1CO1>>CCS/C=C\CO,61.8 ± 0.5,-11.3 ± 0.5
CCSCC1CO1>>CCSCC(C)=O,62.2 ± 2.1,-29.4 ± 0.5
CCSCC1CO1>>C=C.SCC1CO1,74.5 ± 0.5,25.3 ± 0.5
CBCOC(C)(C)CO>>C=C(C)CO.CBCO,69.9 ± 0.6,19.6 ± 0.6
CBCOC(C)(C)CO>>CBCO.CC(C)=CO,70.0 ± 0.6,15.2 ± 0.6
CBCOC(C)(C)CO>>CB(C)OC(C)(C)CO,93.4 ± 0.7,-52.5 ± 0.6
CBCOC(C)(C)CO>>C=[O+][BH-](C)COC(C)C,103.7 ± 0.6,7.5 ± 0.6
NC1CSC(=O)C1>>N.O=C1C=CCS1,56.0 ± 0.5,11.2 ± 0.5
NC1CSC(=O)C1>>N.O=C1CC=CS1,66.6 ± 0.5,14.7 ± 0.5
NC1CSC(=O)C1>>NC(C=C=O)CS,68.0 ± 0.5,29.9 ± 0.5
NC1CSC(=O)C1>>C=C(O)SCC=N,69.2 ± 0.5,32.4 ± 0.5
NC1CSC(=O)C1>>NC(C=S)CC=O,76.2 ± 0.5,30.8 ± 0.5
NC1CSC(=O)C1>>NC1C=C(O)SC1,76.2 ± 0.5,19.6 ± 0.5
NC1CSC(=O)C1>>O[C@]12C[C@H](CS1)N2,79.3 ± 0.5,31.2 ± 0.5
NC1CSC(=O)C1>>CSC(=O)CC=N,100.2 ± 0.5,14.8 ± 0.5
NC1CSC(=O)C1>>CC(=O)SCC=N,101.5 ± 0.5,13.5 ± 0.5
C=N[C@H](C=O)[C@H](C=O)/N=C/C>>C=N/C=C/OC(C)/N=C/C=O,34.1 ± 0.8,9.4 ± 0.8
C=N[C@H](C=O)[C@H](C=O)/N=C/C>>CC(C/N=C\C=O)/N=C\C=O,45.3 ± 0.8,5.3 ± 0.8
C=N[C@H](C=O)[C@H](C=O)/N=C/C>>C#N.C/C=N/C(C=O)/C=C/O,52.8 ± 0.8,9.2 ± 0.8
C=N[C@H](C=O)[C@H](C=O)/N=C/C>>C=N[C@H](C=O)C1=N[C@@H](C)OC1,54.3 ± 0.8,-8.1 ± 0.8
C=N[C@H](C=O)[C@H](C=O)/N=C/C>>C[C@H]1CN[C@H](C=O)C(C=O)=N1,59.9 ± 0.8,-21.7 ± 0.8
CN(C)C(F)(Br)OC=O>>CN(C)C(=O)F.O=CBr,13.7 ± 0.6,-6.4 ± 0.6
CN(C)C(F)(Br)OC=O>>CN(C)C=O.O=C(F)Br,25.7 ± 0.6,-2.1 ± 0.6
CN(C)C(F)(Br)OC=O>>CN(C)C(=O)Br.O=CF,31.9 ± 0.6,-6.9 ± 0.6
CN(C)C(F)(Br)OC=O>>CN(C)C(O)(F)Br.[C-]#[O+],59.3 ± 0.6,1.6 ± 0.6
CN(C)C(F)(Br)OC=O>>C/N=C(\F)OC=O.CBr,72.4 ± 0.7,10.8 ± 0.6
CN(C)C(F)(Br)OC=O>>CN(Br)C(C)(F)OC=O,85.3 ± 0.6,12.0 ± 0.6
C=N[C@H]1CC[C@@](O)(F)C1=O>>C=N[C@H]1CC[C@]2(F)O[C@]12O,47.2 ± 0.7,19.6 ± 0.7
C=N[C@H]1CC[C@@](O)(F)C1=O>>C=NC1CCC(=O)C1=O.F,49.9 ± 0.7,13.6 ± 0.7
C=N[C@H]1CC[C@@](O)(F)C1=O>>O[C@@]1(F)CCC2=NCO[C@@H]21,50.7 ± 0.7,-2.2 ± 0.7
C=N[C@H]1CC[C@@](O)(F)C1=O>>C=NC1CC=C(O)C1=O.F,57.3 ± 0.7,9.1 ± 0.7
C=N[C@H]1CC[C@@](O)(F)C1=O>>C=NC1CC=C(F)C1=O.O,79.4 ± 0.7,18.4 ± 0.7
C/C=C/C=C(\C=N\C)SS>>CC1C=CC(SS)=CN1C,20.9 ± 0.7,-12.6 ± 0.7
C/C=C/C=C(\C=N\C)SS>>CC/C=C\C(=C=NC)SS,41.8 ± 0.7,11.6 ± 0.7
C/C=C/C=C(\C=N\C)SS>>CC/C=C/C(/C=N/C)=S=S,57.8 ± 0.7,1.5 ± 0.7
COC(C)(C=O)CO>>C=O.CO/C(C)=C/O,39.0 ± 0.3,28.8 ± 0.3
COC(C)(C=O)CO>>C/C(=C\O)CO.C=O,59.3 ± 0.3,18.7 ± 0.3
COC(C)(C=O)CO>>C/C(C=O)=C/O.CO,70.9 ± 0.3,3.1 ± 0.3
COC(C)(C=O)CO>>C=O.CC1(CO)CO1,76.4 ± 0.4,28.6 ± 0.3